Easiest reactions found, calculated (electronic energies, gas phase; machine-learned potential, ±0.6 kcal/mol)

reaction, barrier, reaction energy (kcal/mol)
C=C1O[C@]2(O)CB[C@H]1C2 >> O=C1C[BH-]2CC(=[OH+])CC21  24  +21
C=C1O[C@]2(O)CB[C@H]1C2 >> C=C1OC(=O)CC1BC  62  -12
C=C1O[C@]2(O)CB[C@H]1C2 >> C=C1OC(=O)CBC1C  79  -9